Isomers, calculated energies in kJ/mol (electronic energies, gas phase; best shapes found; ±2 kJ/mol)

isomer,energy
CC(C)C1=NCCO1,0
CC(C)=C1NCCO1,60
CC(C)=C=NCCO,131

isomer,energy
C=C1CC(C(C)=O)C(=S)O1,0
C=C(O)CC(=C=S)C(C)=O,60
CC(=O)[C@@]12C[C@]1(O)CC2=S,115

isomer,energy
C[C@@H]1[SiH2][C@H](C)N(C)C[C@H]1CF,0
C=C[SiH2][C@@H](C)[C@H](CF)CNC,64
C/C=C(\CF)CN(C)C(C)[SiH3],110
CC1[SiH-]C(C)[NH+](C)CC1CF,184

isomer,energy
C#CC(=N)CC(=O)Cl,0
N=CC#CCC(=O)Cl,6
O=C(Cl)CC1=C2[CH-][NH+]21,383

isomer,energy
C=NCC/C=C/C,0
C=CC(C)CN=C,5
C=NC[C@@H]1C[C@H]1C,27

isomer,energy
N[C@@H]1CN[C@@H](N)C1,0
N=CCC(N)CN,27
NC1[C@@H](N)C[C@@H]1N,52
NC[C@@H]1C[C@@H](N)N1,68